Isomers, calculated energies in kcal/mol (gas phase, electronic energies; best shapes found; ±0.6 kcal/mol)

CC#CN(C)C(=N)CCl  0.0
CC#CN(C)/C(N)=C\Cl  11.0
C=[N+](/[C-]=C/C)/C(N)=C\Cl  42.0
CC=C=[N+](C)/C([NH-])=C\Cl  43.0

C=NCC(F)(Cl)/C(C)=C/C  0.0
C=NCC(C)/C(C)=C(/F)Cl  3.5
C=N[C@@H]1[C@@H](C)[C@@]1(C)[C@@H](F)Cl  4.7

C=C(O)C(O)/C=N/C  0.0
C=C(O)/C(O)=C\NC  5.9
C=N[C@@H]1[C@@H](O)[C@]1(C)O  16.6
C=N[C@@H]1[C@H](O)[C@@]1(C)O  17.1

C=C(C)/N=C(/C)B(O)Cl  0.0
C=C1C[B-](O)(Cl)C(C)=[NH+]1  1.4
CC1=NC(C)(Cl)CB1O  7.9
CC1=[NH+]C(C)(Cl)CB1[O-]  27.4
C/C=N/C(C)(Cl)/C=B/O  54.3